Hydrogen shift, calculated barrier and reaction energy (gas phase, electronic energies; closed-shell steps only)

(barrier, reaction energy; kcal/mol)
FC1BNCCO1>>FC1[BH2-][NH+]=CCO1  55.8 ± 0.5  +23.9 ± 0.5
CC1=CC(O)NCN1>>CC1=CC(O)[NH2+]C[N-]1  57.6 ± 0.6  +31.8 ± 0.6
C1=CSC2(CC2)N1>>C1=C[SH+]C2(CC2)[N-]1  58.1 ± 0.5  +37.8 ± 0.5
CC1N=C(N)N(CN)N1>>CC1[N-][N+](CN)=C(N)N1  59.6 ± 0.6  +31.6 ± 0.6
CSC1C=C([O-])NC1=O>>CSC1CC(=O)N=C1[O-]  65.4 ± 0.6  -14.5 ± 0.7
CSC1=C(Br)OCC1C>>CS[C@H]1C(Br)=[O+][CH-][C@H]1C  69.9 ± 0.6  +47.0 ± 2.1
C[C@]1(O)NCCC[C@@H]1N>>CC1(O)[NH2+]CCC[C-]1N  71.2 ± 0.6  +66.7 ± 0.6
C=N[C@H]1CN[C@@H](C)C1>>C=N[C@@H]1[CH-][C@H](C)[NH2+]C1  74.3 ± 0.6  +67.8 ± 0.6
Nc1ccc(COCC(F)(F)F)cc1>>N=C1C=CC(COCC(F)(F)F)=CC1  81.8 ± 1.0  +27.3 ± 1.0
Nc1ccc(COCC(F)F)cc1>>N=C1C=CC(COCC(F)F)=CC1  82.2 ± 0.9  +27.8 ± 0.9
C=C1NC(C)(C)C1O>>C=C1[NH2+]C(C)(C)[C-]1O  82.2 ± 0.6  +55.2 ± 0.6
C[C@H]1C=CO[C@@]1(C)OC=O>>CC1=C[CH-][OH+]C1(C)OC=O  87.8 ± 0.4  +72.3 ± 0.4